Calculated reactions, lowest barriers found (electronic energies, gas phase; products apart; ±3 kJ/mol)

Reactant: CC(=O)C(C)(O)C#CS
Product: CC(=O)C(C)=C=C=S.O
Reaction energy: 23 kJ/mol
Barrier: 178 kJ/mol

Reactant: CC(=O)C(C)(O)C#CS
Product: CC(=O)C(C)(O)C=C=S
Reaction energy: -64 kJ/mol
Barrier: 194 kJ/mol

Reactant: CC(=O)C(C)(O)C#CS
Product: C=C=O.CC(O)=C=CS
Reaction energy: 107 kJ/mol
Barrier: 293 kJ/mol

Reactant: CC(=O)C(C)(O)C#CS
Product: C=C(O)C(C)(O)C#CS
Reaction energy: 52 kJ/mol
Barrier: 318 kJ/mol